Lowest calculated barriers found (gas phase, no zero-point energy; products apart; closed-shell steps only; from a machine-learned potential)

{
 "reactant": "C/N=C(\\O)C1CN1CO",
 "reactions_kj_mol": [
  {
   "product": "CN/C(O)=C\\C/N=C/O",
   "barrier": 176,
   "reaction_energy": -61,
   "error": 3
  },
  {
   "product": "C/N=C(\\O)C1CN1.C=O",
   "barrier": 195,
   "reaction_energy": 72,
   "error": 3,
   "type": "loss of formaldehyde"
  },
  {
   "product": "C/N=C(\\O)CC/N=C/O",
   "barrier": 248,
   "reaction_energy": -113,
   "error": 9
  },
  {
   "product": "CN/C(O)=C/C/N=C/O",
   "barrier": 281,
   "reaction_energy": -77,
   "error": 3
  }
 ]
}

{
 "reactant": "CC1(N)NCOC(=C=O)S1",
 "reactions_kj_mol": [
  {
   "product": "CC(=N)NCOC(=S)C=O",
   "barrier": 130,
   "reaction_energy": -63,
   "error": 3
  },
  {
   "product": "C/C(N)=N/COC(=S)C=O",
   "barrier": 143,
   "reaction_energy": -52,
   "error": 3
  },
  {
   "product": "C/C(N)=N\\COC(=S)C=O",
   "barrier": 144,
   "reaction_energy": -59,
   "error": 3
  },
  {
   "product": "C=NC(C)(N)SC(=O)C=O",
   "barrier": 174,
   "reaction_energy": -38,
   "error": 3
  },
  {
   "product": "C=C(N)NCOC(=S)C=O",
   "barrier": 200,
   "reaction_energy": -14,
   "error": 3
  }
 ]
}

{
 "reactant": "C=N/C(C)=C(\\N)C(C)C(C)=O",
 "reactions_kj_mol": [
  {
   "product": "C/N=C(/C)C(=N)C(C)C(C)=O",
   "barrier": 153,
   "reaction_energy": 15,
   "error": 3,
   "type": "[1,5] hydrogen shift"
  }
 ]
}

{
 "reactant": "CCC#CC(N)(CON)OC",
 "reactions_kj_mol": [
  {
   "product": "C=O.CCC=C=C(N)CON",
   "barrier": 188,
   "reaction_energy": 47,
   "error": 3,
   "type": "loss of formaldehyde"
  },
  {
   "product": "CCC#CC(=N)CON.CO",
   "barrier": 226,
   "reaction_energy": 55,
   "error": 3,
   "type": "loss of methanol"
  },
  {
   "product": "CCC#CC(N)([CH-]O[NH3+])OC",
   "barrier": 276,
   "reaction_energy": 274,
   "error": 3,
   "type": "[1,3] hydrogen shift"
  }
 ]
}

{
 "reactant": "CC(=O)C(O)CC(=O)O",
 "reactions_kj_mol": [
  {
   "product": "C[C@@]1(O)OC(=O)C[C@@H]1O",
   "barrier": 199,
   "reaction_energy": 1,
   "error": 2
  },
  {
   "product": "C=C(O)O.CC(=O)C=O",
   "barrier": 199,
   "reaction_energy": 195,
   "error": 2
  },
  {
   "product": "C[C@@]1(O)OC(O)=C[C@H]1O",
   "barrier": 200,
   "reaction_energy": 94,
   "error": 2
  },
  {
   "product": "C=C1OC(O)(O)CC1O",
   "barrier": 236,
   "reaction_energy": 88,
   "error": 2
  },
  {
   "product": "C/C(O)=C(\\O)CC(=O)O",
   "barrier": 302,
   "reaction_energy": 45,
   "error": 2,
   "type": "[1,3] hydrogen shift"
  },
  {
   "product": "CC(=O)C(O)C=C(O)O",
   "barrier": 312,
   "reaction_energy": 107,
   "error": 2,
   "type": "[1,3] hydrogen shift"
  },
  {
   "product": "CC(=O)C(C)O.O=C=O",
   "barrier": 333,
   "reaction_energy": -21,
   "error": 2,
   "type": "loss of carbon dioxide"
  },
  {
   "product": "CC=O.O=CCC(=O)O",
   "barrier": 435,
   "reaction_energy": 101,
   "error": 2,
   "type": "loss of acetaldehyde"
  }
 ]
}

{
 "reactant": "O=C(COC(F)(F)F)C(O)Cc1ccccc1",
 "reactions_kj_mol": [
  {
   "product": "C=C1C=CC=CC1.O=CC(=O)COC(F)(F)F",
   "barrier": 266,
   "reaction_energy": 222,
   "error": 5
  }
 ]
}

{
 "reactant": "C/C([SiH3])=C(\\C)SC(C)Cl",
 "reactions_kj_mol": [
  {
   "product": "C=CS/C(C)=C(/C)[SiH3].Cl",
   "barrier": 185,
   "reaction_energy": 81,
   "error": 3,
   "type": "loss of hydrogen chloride"
  },
  {
   "product": "C=CCl.CC(=S)C(C)[SiH3]",
   "barrier": 197,
   "reaction_energy": 89,
   "error": 3
  },
  {
   "product": "CC(=[SiH2])C(C)=S.CCCl",
   "barrier": 267,
   "reaction_energy": 129,
   "error": 9
  }
 ]
}

{
 "reactant": "F[SiH2]CSCBr",
 "reactions_kj_mol": [
  {
   "product": "Br.[CH2-]/[S+]=C/[SiH2]F",
   "barrier": 193,
   "reaction_energy": 201,
   "error": 2,
   "type": "loss of hydrogen bromide"
  },
  {
   "product": "F[SiH2]CCSBr",
   "barrier": 295,
   "reaction_energy": -10,
   "error": 3
  },
  {
   "product": "C[SiH](F)SCBr",
   "barrier": 302,
   "reaction_energy": -110,
   "error": 2
  },
  {
   "product": "F/[SiH]=C/SCBr.[H][H]",
   "barrier": 338,
   "reaction_energy": 234,
   "error": 2,
   "type": "loss of hydrogen"
  },
  {
   "product": "F.[SiH2]=CSCBr",
   "barrier": 351,
   "reaction_energy": 342,
   "error": 2,
   "type": "loss of hydrogen fluoride"
  }
 ]
}

{
 "reactant": "C#CO/C(C)=C(/C)CS",
 "reactions_kj_mol": [
  {
   "product": "CC1=C(C)O[C]CSC1",
   "barrier": 183,
   "reaction_energy": 22,
   "error": 9
  }
 ]
}

{
 "reactant": "N#Cc1ccc(C(O)C(=O)CB(O)O)cc1",
 "reactions_kj_mol": [
  {
   "product": "N#Cc1ccc(C=O)cc1.O=CCB(O)O",
   "barrier": 429,
   "reaction_energy": 69,
   "error": 5
  }
 ]
}

{
 "reactant": "CSCC(=O)CO",
 "reactions_kj_mol": [
  {
   "product": "C=C(O)CO.C=S",
   "barrier": 213,
   "reaction_energy": 160,
   "error": 2
  },
  {
   "product": "CS/C=C(\\O)CO",
   "barrier": 299,
   "reaction_energy": 34,
   "error": 2,
   "type": "[1,3] hydrogen shift"
  },
  {
   "product": "CSC/C(O)=C\\O",
   "barrier": 306,
   "reaction_energy": 49,
   "error": 2,
   "type": "[1,3] hydrogen shift"
  },
  {
   "product": "COCC(=O)CS",
   "barrier": 358,
   "reaction_energy": 55,
   "error": 2
  },
  {
   "product": "C=O.CSCC=O",
   "barrier": 448,
   "reaction_energy": 109,
   "error": 2,
   "type": "loss of formaldehyde"
  }
 ]
}

{
 "reactant": "C[C@@H]1N2N[C@]12Br",
 "reactions_kj_mol": [
  {
   "product": "C/C=N/C(=N)Br",
   "barrier": 74,
   "reaction_energy": -249,
   "error": 2
  },
  {
   "product": "CC(=N)C(=N)Br",
   "barrier": 249,
   "reaction_energy": -262,
   "error": 9
  }
 ]
}